Computed reactions, easiest found (gas phase, electronic energies; reactants and products apart; closed-shell steps only; from a machine-learned potential)

From C=C[C@@H]1BOC[C@@]1(C)CN
  C[C@@H]1NC[C@]2(C)COB[C@@H]12   energy change -11 ± 3 kJ/mol, barrier 273 ± 3 kJ/mol
  C[C@]12CNCC[C@@H]1BOC2   energy change -46 ± 3 kJ/mol, barrier 281 ± 3 kJ/mol
From C#CC(C#CC)PN
  C=C=CC#CC.N=P   energy change 129 ± 2 kJ/mol, barrier 153 ± 2 kJ/mol
  C#CC=C=CC.N=P   energy change 142 ± 2 kJ/mol, barrier 190 ± 2 kJ/mol
  C=C=C1C(=C)C1PN   energy change 46 ± 2 kJ/mol, barrier 220 ± 2 kJ/mol
  C#CC1C=C(C)NP1   energy change -114 ± 2 kJ/mol, barrier 351 ± 2 kJ/mol
From C=CC/C=C/[N+](=O)[O-].[CH2-][S+](C)C
  C=CC/C=C/N=O.C=S(C)(C)=O   energy change -8 ± 4 kJ/mol, barrier 279 ± 4 kJ/mol
From C=C(P)C1=CC1.CC1=CSNN1
  C[C@@]12CC(P)=C3C[C@@H]3[C@@H]1SNN2   energy change -202 ± 4 kJ/mol, barrier 92 ± 4 kJ/mol
  CC1=CSNN1CC(P)=C1CC1   energy change -137 ± 4 kJ/mol, barrier 136 ± 4 kJ/mol
  CC1=CSNN1C1C/C1=C(/C)P   energy change -142 ± 4 kJ/mol, barrier 137 ± 4 kJ/mol
  C=C1NNSC1C1(C(=C)P)CC1   energy change -185 ± 4 kJ/mol, barrier 182 ± 9 kJ/mol
From CNC(Br)(CO)CO
  Br.CN/C(=C\O)CO   energy change 98 ± 2 kJ/mol, barrier 93 ± 2 kJ/mol
  CNC(O)(CO)CBr   energy change 14 ± 2 kJ/mol, barrier 182 ± 2 kJ/mol
  CBr.N=C(CO)CO   energy change 79 ± 2 kJ/mol, barrier 304 ± 3 kJ/mol
  CN(Br)C(CO)CO   energy change 129 ± 2 kJ/mol, barrier 353 ± 3 kJ/mol
  CNC(Br)(C=O)CO.[H][H]   energy change 117 ± 2 kJ/mol, barrier 408 ± 2 kJ/mol
From C=C(C)COC#CC
  C=C(C)CC(C)=C=O   energy change -156 ± 1 kJ/mol, barrier 85 ± 1 kJ/mol
  C=C(C)/C=[O+]/[C-]=C/C   energy change 136 ± 8 kJ/mol, barrier 254 ± 1 kJ/mol
From CNCCP
  C=C.CNP   energy change 71 ± 2 kJ/mol, barrier 247 ± 2 kJ/mol
  C=CP.CN   energy change 80 ± 2 kJ/mol, barrier 259 ± 1 kJ/mol
  C1CP1.CN   energy change 62 ± 2 kJ/mol, barrier 297 ± 2 kJ/mol
  C=N.CCP   energy change 62 ± 1 kJ/mol, barrier 364 ± 9 kJ/mol
  CNC(C)P   energy change 1 ± 1 kJ/mol, barrier 390 ± 2 kJ/mol
From C=C(N)/C=C/CC(C)C
  CC(=N)/C=C/CC(C)C   energy change -15 ± 3 kJ/mol, barrier 268 ± 3 kJ/mol
  CC(C)CCC1CC1=N   energy change 95 ± 3 kJ/mol, barrier 305 ± 9 kJ/mol
From CNCSC(O)([SiH3])Cl
  CNCSC(O)[SiH2]Cl   energy change -150 ± 2 kJ/mol, barrier 95 ± 2 kJ/mol
  C=NC.OC([SiH3])(S)Cl   energy change 88 ± 2 kJ/mol, barrier 172 ± 2 kJ/mol
  CNCS.O=C([SiH3])Cl   energy change 30 ± 2 kJ/mol, barrier 195 ± 2 kJ/mol
  CNCSC1(Cl)O[SiH2]1.[H][H]   energy change 120 ± 2 kJ/mol, barrier 299 ± 2 kJ/mol
From CC1=NOC1=N.S=C1NCCS1
  CC1(SC2=NCCS2)NOC1=N   energy change -27 ± 4 kJ/mol, barrier 66 ± 4 kJ/mol
From CC1CCCN1COCCP
  C=CCCCNCOCCP   energy change 68 ± 3 kJ/mol, barrier 310 ± 3 kJ/mol
  CC1C[CH-]C[NH+]1COCCP   energy change 313 ± 3 kJ/mol, barrier 343 ± 3 kJ/mol
  CC1[CH-]CC[NH+]1COCCP   energy change 306 ± 3 kJ/mol, barrier 345 ± 3 kJ/mol
From C/N=C/CC=O.C[C@@]1(S)C[C@@H]1Br
  C/N=C/C[C@H](O)S[C@]1(C)C[C@@H]1Br   energy change -68 ± 4 kJ/mol, barrier 145 ± 4 kJ/mol
  C/N=C/C[C@@H](O)[C@H]1[C@H](Br)[C@]1(C)S   energy change -82 ± 4 kJ/mol, barrier 292 ± 4 kJ/mol
  C/N=C/C[C@H](O)C[C@@]1(S)C[C@@H]1Br   energy change -77 ± 4 kJ/mol, barrier 331 ± 4 kJ/mol